Calculated reaction energies (gas phase, electronic energies; reactants and products apart; closed-shell steps only; machine-learned potential)

reaction, reaction energy (kJ/mol)
C[C@H]1CCO[C@]1(C)C#N -> CC(=C=N)C(C)CC=O | 107 ± 3
C[C@H]1CCO[C@]1(C)C#N -> C/C(C#N)=C(/C)CCO | 25 ± 3
C=C(O)NCl.O/N=C/NO -> C[C@](O)(NCl)[C@@H](N=O)NO | -43 ± 3
C=C(O)NCl.O/N=C/NO -> O=C(CN(O)CNO)NCl | -120 ± 3
C=CC(N)OCl -> C=CC=N.OCl | 65 ± 2
C=CC(N)OCl -> C=COC=N.Cl | -110 ± 2
C=CC(N)OCl -> C=CC(Cl)ON | -5 ± 2
C=CC(N)OCl -> C=C=CN.OCl | 142 ± 2
C=CC(N)OCl -> C=C.N=COCl | 79 ± 2
CCCC(N)N(C)N -> CC/C=C\N(C)N.N | 81 ± 2
CCC(/C=C(\C)O)OC -> C=C(O)/C=C\CC.CO | 78 ± 2
CCC(/C=C(\C)O)OC -> CC/C=C\C(C)=O.CO | 30 ± 2
CCC(/C=C(\C)O)OC -> C/C=C/C=C(\C)O.CO | 55 ± 2
CCC(/C=C(\C)O)OC -> C=C(O)/C=C/OC.CC | 79 ± 2
C=C(CO)CO -> CC1(CO)CO1 | 22 ± 1
C=C(CO)CO -> CC(C=O)CO | -56 ± 1
C=C(CO)CO -> C=C1COC1.O | 106 ± 1
C=C(CO)CO -> C/C(=C/O)CO | -27 ± 1
C=C(CO)CO -> C=C1CC1O.O | 130 ± 1
C=C(CO)CO -> C=C(C=O)CO.[H][H] | 87 ± 1
C=C(CO)CO -> C=CCO.C=O | 89 ± 1
F/C=C/CCS.NCNSCCl -> F/C=C/CCSCNSCCl.N | -20 ± 4
F/C=C/CCS.NCNSCCl -> NCN[C@H](F)[C@@H](CCS)SCCl | -136 ± 4
COCC(C[SiH3])NO -> COCC1C[SiH2]ON1.[H][H] | -26 ± 2
COCC(C[SiH3])NO -> COCC(C[SiH3])[NH2+][O-] | 77 ± 2
COCC(C[SiH3])NO -> COCC(=N)C[SiH3].O | -115 ± 2
COCC(C[SiH3])NO -> COCC(C)N(O)[SiH3] | -27 ± 2
COCC(C[SiH3])NO -> C.ONC1CO[SiH2]C1 | -143 ± 2
COCC(C[SiH3])NO -> CO[SiH2]CC(C)NO | -160 ± 2
COCC(C[SiH3])NO -> COC.O/N=C\C[SiH3] | 51 ± 2
CC(C)(S)C1(O)C=N1 -> CC(C)(S)C(=O)C=N | -115 ± 2
CC(C)(S)C1(O)C=N1 -> [CH]/N=C(/O)C(C)(C)S | 68 ± 2
CC(C)(S)C1(O)C=N1 -> [CH]/N=C(\O)C(C)(C)S | 68 ± 2
CC(C)(S)C1(O)C=N1 -> CC1(C)S[C@H]2N[C@]21O | -28 ± 2
O[C@]1(Br)N[C@@H]1CF -> Br.O=C1NC1CF | 55 ± 2
O[C@]1(Br)N[C@@H]1CF -> NC(CF)C(=O)Br | -122 ± 2
O[C@]1(Br)N[C@@H]1CF -> Br.NC(=C=O)CF | 21 ± 2
O[C@]1(Br)N[C@@H]1CF -> FCC1N=C1Br.O | 100 ± 2
O[C@]1(Br)N[C@@H]1CF -> C=C1NC1(O)Br.F | 96 ± 2
C=C1N2[C@H](P)C[C@]12F -> CC1=NC1(F)CC=P | -96 ± 2
C=C1N2[C@H](P)C[C@]12F -> C#C[C@@]1(F)C[C@@H](P)N1 | -40 ± 2
CPN(CN)CS -> CP[NH+](CN)C[S-] | 101 ± 2
CPN(CN)CS -> C=P.NCNCS | 148 ± 2
CPN(CN)CS -> C=NPC.NCS | 92 ± 2
CPN(CN)CS -> C=N.CPNCS | 87 ± 2